Computed reactions, easiest found (electronic energies, gas phase; relative to separate molecules; products apart, ions in contact; closed-shell steps only)

reaction, barrier, reaction energy (kcal/mol)
C[C@@]1(O)N[C@@H]1N.FC1=C2CP12 >> C=[C-]/C(F)=P/[NH+]1C(N)C1(C)O  -2.9 ± 0.8  -31.6 ± 0.8
C[C@@]1(O)N[C@@H]1N.FC1=C2CP12 >> C[C@@]1(O)N[C@@H]1[NH2+][C@]1(F)[C-]2CP21  16.3 ± 0.8  0.0 ± 0.8
NC1=CCCN1CF >> [NH-]C1=CCC[NH+]1CF  60.2 ± 0.6  +38.6 ± 0.6
NC1=CCCN1CF >> N=C1CCCN1CF  64.0 ± 0.6  -11.5 ± 0.6
CC(C)CC(=S)Cl >> CC(C)C=C=S.Cl  47.8 ± 0.5  +22.7 ± 0.5
CC(C)CC(=S)Cl >> C=C(S)Cl.C=CC  52.0 ± 0.5  +33.6 ± 0.5
CC(C)CC(=S)Cl >> CC(C)/C=C(/S)Cl  60.7 ± 0.5  +7.1 ± 0.5
CC(C)CC(=S)Cl >> CC(C)/C=C(\S)Cl  66.2 ± 0.5  +6.6 ± 0.5
CC(C)CC(=S)Cl >> C[C@H]1C[C@@](S)(Cl)C1  79.2 ± 0.5  +8.3 ± 0.5
CC(C)CC(=S)Cl >> CC(C)C(Cl)C=S  80.1 ± 0.5  +4.8 ± 0.5
CC1C=CNC=C1O >> C[C@@H]1[C@H]2C=NC[C@@]12O  68.2 ± 0.6  +12.2 ± 0.6
CC1C=CNC=C1O >> C.Oc1cccnc1  79.4 ± 0.6  -11.7 ± 0.6
CC1C=CNC=C1O >> CC1CC=[NH+]C=C1[O-]  88.5 ± 0.6  +8.0 ± 0.6
CC1C=CNC=C1O >> CC/C=C\NC=C=O  90.9 ± 0.6  +24.7 ± 0.6
CC1C=CNC=C1O >> CC1=C=CNC=C1.O  96.0 ± 0.6  +38.6 ± 0.6
CC(Br)(CN)N(F)CN >> Br.C=C(CN)N(F)CN  35.0 ± 0.6  +27.9 ± 0.6
CC(Br)(CN)N(F)CN >> CC(F)(CN)N(Br)CN  47.1 ± 0.6  -18.9 ± 0.6
CC(Br)(CN)N(F)CN >> CC(Br)(CN)/N=C/N.F  47.9 ± 0.7  -44.8 ± 0.6
CC(Br)(CN)N(F)CN >> CC(Br)(CN)/N=C\N.F  52.5 ± 0.7  -41.8 ± 0.6
CC(Br)(CN)N(F)CN >> CF.NC/N=C(\Br)CN  81.4 ± 0.7  -20.6 ± 0.6
CC(Br)(CN)N(F)CN >> CF.NC/N=C(/Br)CN  90.2 ± 0.6  -13.5 ± 0.6
C=CC(C)/N=C/N >> C=CC(C)NC=N  47.5 ± 0.5  +0.1 ± 0.5
C=CC(C)/N=C/N >> C/C=C/C.N#CN  51.8 ± 0.5  +9.5 ± 0.5
C=CC(C)/N=C/N >> CC1=NC(N)CC1  67.1 ± 0.5  -17.6 ± 0.5
C=CC(C)/N=C/N >> C[C@@H]1[C@H](C)N1C=N  71.2 ± 0.6  +11.5 ± 0.5
C=CC(C)/N=C/N >> C[C@@H]1C=C[C@H](N)N1  71.3 ± 0.5  -3.2 ± 0.5
C=CC(C)/N=C/N >> C#C.C/C=N/CN  79.0 ± 0.5  +49.1 ± 0.5
CO/C([O-])=N\COC(C)=O >> COC(C)([O-])OCN=C=O  25.6 ± 0.7  +16.5 ± 0.7
CO/C([O-])=N\COC(C)=O >> CC(=O)O/C=N\[C-]=O.CO  38.6 ± 0.7  +37.6 ± 0.7
CO/C([O-])=N\COC(C)=O >> [CH2-][OH+]/C([O-])=N\COC(C)=O  87.1 ± 0.7  +72.4 ± 0.7
CC1(C)N2NN21.CO/C=C(/C)Cl >> CO[C@@H]([C@@H](C)Cl)N1N2N1C2(C)C  65.8 ± 0.8  -24.5 ± 0.8
C[C@@H]1C[C@@H]1[CH+]F >> C[C+](C)/C=C/F  34.3 ± 0.4  -13.1 ± 0.4
C[C@@H]1C[C@@H]1[CH+]F >> CC[CH+]/C=C/F  35.2 ± 0.4  -5.2 ± 0.4
S=C1N=C2CC(O1)SCO2 >> C=C(N=C=S)OCSC=O  26.7 ± 0.7  -9.9 ± 0.7
S=C1N=C2CC(O1)SCO2 >> O=C1CC2OC(=N1)SCS2  29.0 ± 0.7  -20.0 ± 0.7
S=C1N=C2CC(O1)SCO2 >> [O-]C(=S)/N=C1\CC=[S+]CO1  44.0 ± 2.2  +25.7 ± 2.1
S=C1N=C2CC(O1)SCO2 >> SC1=NC2=CC(O1)SCO2  71.2 ± 0.7  +30.2 ± 0.7
CC(C)(C)/C=N/C=C\F >> CC(C)(C)[C@@H]1N=C[C@@H]1F  48.9 ± 0.6  +7.4 ± 0.6
CC(C)(C)/C=N/C=C\F >> CC(C)(C)/C=[NH+]/[C-]=C\F  85.6 ± 0.6  +47.4 ± 0.6
CC(C)(C)/C=N/C=C\F >> CC1(C)CC1/N=C/CF  92.2 ± 0.6  +7.9 ± 0.6
CC(C)(C)/C=N/C=C\F >> C=C(F)/N=C/C(C)(C)C  101.2 ± 0.7  -7.0 ± 0.6
CCCN=C(C)C >> C=C.C=NC(C)C  61.6 ± 0.5  +30.5 ± 0.5
CCCN=C(C)C >> C=C(C)/N=C/CC.[H][H]  65.0 ± 0.5  +33.3 ± 0.5
CCCN=C(C)C >> CC/C=[NH+]/[C-](C)C  72.3 ± 0.5  +34.5 ± 0.5
CCCN=C(C)C >> C=NC(=C)C.CC  79.0 ± 0.5  +25.5 ± 0.5